Loss of ethanol: 12 computed examples (gas phase, no zero-point energy; products apart; closed-shell steps only; ±0.5 kcal/mol)

barrier, reaction energy in kcal/mol
- CCOC(O)C(C)C → CC(C)C=O.CCO: 45, 14
- CCOC1(C)CCON1 → CC1=NOCC1.CCO: 50, 4
- CCO[C@H](N)[C@H](C)CC → CCC(C)C=N.CCO: 57, 17
- C[SiH2][C@H](S)[C@@H](C)O → CCO.C[SiH2]C=S: 78, 29
- C/C=C(/CO)OCC → CC=C=CO.CCO: 83, 29
- OCCC(O)O → CCO.O=CO: 84, 3
- CC(O)(O)CCO → CC(=O)O.CCO: 85, 1
- NC(=O)C(O)(O)CCO → CCO.NC(=O)C(=O)O: 85, 4
- N#Cc1ccc(C(O)(O)CCO)cc1 → CCO.N#Cc1ccc(C(=O)O)cc1: 86, 1
- OCCC(O)(O)CO → CCO.O=C(O)CO: 86, 1
- OCCC(O)(O)CC(F)F → CCO.O=C(O)CC(F)F: 90, 2
- O=C(O)CC(O)(O)CCO → CCO.O=C(O)CC(=O)O: 93, 6